CS(=O)(=O)C1=CCC1 with 6 partners: lowest computed barriers found (gas phase, no zero-point energy; relative to separate molecules; machine-learned potential, ±0.7 kcal/mol)

| partner | products | barrier (kcal/mol) | reaction energy (kcal/mol) |
|---|---|---|---|
| formonitrile oxide | CS(=O)(=O)[C@]12C=NO[C@H]1CC2 | 10.3 | -53.8 |
| methanethiol | CSC1CCC1=S(C)(=O)O | 29.9 | 18.7 |
| hydrogen fluoride | CS(=O)(O)=C1CCC1F | 31.3 | 26.7 |
| methyl vinyl ether | COC1CC2CCC2=S(C)(=O)O1 | 32.6 | 8.2 |
| water | CS(=O)(O)=C1CCC1O | 33.7 | 27.1 |
| hydrogen cyanide | CS(=O)(=O)C1(C=N)C=CC1 | 37.5 | -11.9 |